Isomers, calculated energies in kcal/mol (gas phase, no zero-point energy; best shapes found; from a machine-learned potential)

| isomer | energy |
|---|---|
| O=[N+]([O-])OCB(O)O | 0.0 |
| O=[N+]([O-])OB(O)CO | 12.5 ± 0.6 |
| O=NOCB(O)OO | 41.4 ± 0.6 |
| [O-][N+]1(O)OCB(O)O1 | 48.6 ± 0.6 |

| isomer | energy |
|---|---|
| N=C1CC=CC1OC(F)(F)F | 0.0 |
| C=CCC(C#N)OC(F)(F)F | 5.4 ± 0.8 |
| C[C@H]1C[C@]1(C#N)OC(F)(F)F | 9.1 ± 0.8 |
| C=CCN=C=COC(F)(F)F | 40.2 ± 0.8 |
| C=C[C@H]1C(=N)[C@@H]1OC(F)(F)F | 42.8 ± 0.8 |

| isomer | energy |
|---|---|
| N#CCCS | 0.0 |
| CC(S)C#N | 2.1 ± 0.3 |
| N=C1CCS1 | 9.0 ± 0.3 |
| N=C=CCS | 26.8 ± 0.3 |
| [C]1CCSN1 | 42.5 ± 0.3 |
| SCC1C=N1 | 43.7 ± 0.3 |

| isomer | energy |
|---|---|
| CC(=N)C(C)=O | 0.0 |
| C=C(O)C(C)=N | 5.2 ± 0.4 |
| C=C(N)C(=C)O | 14.6 ± 0.4 |
| CC1=NC1(C)O | 29.3 ± 0.4 |
| CC1=C(O)CN1 | 34.5 ± 0.4 |

| isomer | energy |
|---|---|
| C=C/C(N)=N\C(=C)C | 0.0 |
| C=C/N=C(N)\C=C\C | 0.6 ± 0.6 |
| C=C1N=C(N)C1CC | 5.3 ± 0.6 |
| C#C/N=C(/N)CCC | 15.1 ± 0.6 |
| C=C=N/C(N)=C\CC | 16.1 ± 0.6 |
| CCC1C[C]N=C1N | 37.2 ± 0.6 |
| C=C=[NH+]/C([NH-])=C\CC | 74.2 ± 0.6 |

| isomer | energy |
|---|---|
| COC[NH+]=C=NCON=O | 0.0 |
| COC[NH+]=C=NC[N+](=O)[O-] | 4.4 ± 0.7 |
| COC[NH+]=C=N/C=[N+](\[O-])O | 9.4 ± 0.7 |